Calculated reaction energies (electronic energies, gas phase; relative to the pair in contact; products in contact; ±1.3 kJ/mol)

# CC(=O)/C=C/C1CO1.[OH-]
→ C=C([O-])/C=C/C1CO1.O: reaction energy -53 kJ/mol  (hydrogen transfer between molecules)
→ CC(=O)/C=C/C([O-])CO: reaction energy -138 kJ/mol
→ C/C([O-])=C\C=C/OCO: reaction energy -123 kJ/mol

* * *

# C=CC(C)=O.[OH-]
→ C=CC(=C)[O-].O: reaction energy -81 kJ/mol  (hydrogen transfer between molecules)
→ C=C=C(C)[O-].O: reaction energy 6 kJ/mol  (hydrogen transfer between molecules)
→ O.[CH-]=CC(C)=O: reaction energy 44 kJ/mol  (hydrogen transfer between molecules)